Lowest calculated barriers found (gas phase, electronic energies; relative to separate molecules; from a machine-learned potential, ±0.7 kcal/mol)

**BO.C=NCc1ccco1**

| product | barrier (kcal/mol) | reaction energy (kcal/mol) |
|---|---|---|
| C=NC[C@@H]1C=C[C@@H](BO)O1 | 32.2 | -13.3 |
| C=NCC1(BO)C=CCO1 | 33.5 | -13.7 |
| BOC1C=C(CN=C)OC1 | 51.1 | 2.2 |